Calculated relative energies of isomers, kcal/mol (electronic energies, gas phase; best shapes found; machine-learned potential)

| isomer | energy |
|---|---|
| C#CSN(CN)CCCC | 0.0 |
| C#CSCN(N)CCCC | 9.9 ± 0.7 |
| C#CS[CH-]N([NH3+])CCCC | 72.7 ± 0.7 |

| isomer | energy |
|---|---|
| CCC(=O)[C@](O)(CF)[C@@H](O)Br | 0.0 |
| C/C=C(\O)[C@](O)(CF)[C@@H](O)Br | 13.8 ± 0.8 |
| CC[C@]1(O)O[C@@H](Br)[C@@]1(O)CF | 16.7 ± 0.8 |

| isomer | energy |
|---|---|
| C[C@]1(CNN)CNC[C@H]1C=N | 0.0 |
| C=CC(C)(CNN)CNC=N | 0.7 ± 0.8 |
| C=C(C=N)C(C)(CN)CNN | 10.1 ± 0.8 |

| isomer | energy |
|---|---|
| CC1=C(CO)C(=O)SC1C | 0.0 |
| CC(=S)[C@H](C)[C@H]1COC1=O | 20.2 ± 0.7 |
| C[C@H](S)[C@H](C)C(=C=O)C=O | 23.4 ± 0.7 |
| CC(=S)C(C)C(=C=O)CO | 37.6 ± 0.7 |

| isomer | energy |
|---|---|
| CCC(=N)/C=C/F | 0.0 |
| CCC1=CC(F)N1 | 14.4 ± 0.5 |
| CCC1(F)C=CN1 | 15.3 ± 0.5 |
| CCC1=[NH+][C-](F)C1 | 48.5 ± 0.5 |

| isomer | energy |
|---|---|
| CCCCCSCN | 0.0 |
| NCCCCCCS | 1.8 ± 0.6 |
| CCCCC[NH2+]C[S-] | 24.7 ± 0.6 |

| isomer | energy |
|---|---|
| C=CC(=C)C=C=O | 0.0 |
| O=C=CC1=CCC1 | 7.3 ± 0.3 |
| O=C1C=C2CCC12 | 30.9 ± 0.3 |

| isomer | energy |
|---|---|
| CSN(CCl)CC(C)C=O | 0.0 |
| CSCN(Cl)CC(C)C=O | 15.9 ± 0.7 |
| CSCN(Cl)C/C(C)=C\O | 22.6 ± 0.7 |
| CC(C=O)C[N+](C)(Cl)C[S-] | 46.4 ± 0.7 |

| isomer | energy |
|---|---|
| CC1=C([C@H](C)O)C[C@H](C)C1 | 0.0 |
| C[C@@H]1C[C@@H](C)[C@@]2(C1)O[C@H]2C | 12.4 ± 0.4 |
| C[C@H](O)[C@@]12C[C@@H](C[C@H]1C)C2 | 13.5 ± 0.4 |
| C[C@H](O)[C@H]1[C@H]2[C@H](C)C[C@]21C | 31.0 ± 0.4 |

| isomer | energy |
|---|---|
| CCCC(C)CCCC(=O)F | 0.0 |
| CCC[C@H](C)C[C@@H](C)C(=O)F | 0.1 ± 0.8 |
| C[C@H]1CCC[C@@](O)(F)[C@H](C)C1 | 0.9 ± 0.8 |